Computed reactions, easiest found (gas phase, electronic energies; reactants and products apart; closed-shell steps only; from a machine-learned potential)

reaction, barrier, reaction energy (eV)
NC(N)(F)C(O)CO>>F.N=C(N)C(O)CO  1.31 ± 0.02  0.33 ± 0.02
NC(N)(F)C(O)CO>>N.N=C(F)C(O)CO  2.54 ± 0.02  0.86 ± 0.02
NC(N)(F)C(O)CO>>C=C(O)C(N)(N)F.O  3.31 ± 0.02  0.49 ± 0.02
NC(N)(F)C(O)CO>>NC(N)(F)/C=C\O.O  3.63 ± 0.02  0.45 ± 0.02
NC(N)(F)C(O)CO>>NC(N)(F)C(=O)CO.[H][H]  4.03 ± 0.03  1.18 ± 0.02
CO/C(=N/C(C)N)C(C)=O>>COC1=N[C@@H](C)N[C@@]1(C)O  1.21 ± 0.03  -0.48 ± 0.03
CO/C(=N/C(C)N)C(C)=O>>CO/C(=N/C(C)=N)C(C)O  1.60 ± 0.03  -0.25 ± 0.03
CO/C(=N/C(C)N)C(C)=O>>COC(C)=O.[C-]#[N+]C(C)N  2.41 ± 0.03  0.41 ± 0.03
CO/C(=N/C(C)N)C(C)=O>>C=C/N=C(/OC)C(C)=O.N  3.14 ± 0.03  0.71 ± 0.03
CO/C(=N/C(C)N)C(C)=O>>C.COC(=C=O)/N=C(\C)N  3.94 ± 0.03  1.39 ± 0.03
C=C(S)[C@@H]1BC[C@@H](C)O1>>C=C(S)[BH-]1C=[O+]C(C)C1  0.70 ± 0.03  0.40 ± 0.03
C=C(S)[C@@H]1BC[C@@H](C)O1>>CC(=O)C/[BH-]=C\C(C)=[SH+]  2.17 ± 0.03  -0.70 ± 0.03
C=C(S)[C@@H]1BC[C@@H](C)O1>>C=C=S.CC1C[BH-]=C[OH+]1  2.71 ± 0.03  3.00 ± 0.03
C=CNNC=C>>N=CCCC=N  1.25 ± 0.02  -1.33 ± 0.02
C=CNNC=C>>C=C=N.CC=N  2.35 ± 0.02  -0.13 ± 0.02
C=CNNC=C>>C=CN/N=C/C  2.58 ± 0.02  -0.42 ± 0.02
C=C(Br)C1=NC1.O=C(CP)CCl>>O=C(CCl)CPC/C(Br)=C1/CN1  1.41 ± 0.04  -1.14 ± 0.04
C=C(Br)C1=NC1.O=C(CP)CCl>>O=C(CCl)CPCC(Br)C1=NC1  2.78 ± 0.04  -1.08 ± 0.04
CC1NC(C)(C)CO1>>C/C=N\C(C)(C)CO  2.74 ± 0.03  0.52 ± 0.02
CC1NC(C)(C)CO1>>C/C=N/C(C)(C)CO  2.82 ± 0.02  0.31 ± 0.02
CC1NC(C)(C)CO1>>CC1=NC(C)(C)CO1.[H][H]  3.69 ± 0.03  0.70 ± 0.02
CC1NC(C)(C)CO1>>C.CC1=NC(C)OC1  3.78 ± 0.09  0.43 ± 0.02
CC1NC(C)(C)CO1>>C.CC1(C)COC=N1  4.17 ± 0.02  0.31 ± 0.02
CC1NC(C)(C)CO1>>C[C@@H]1CN[C@@H](C)OC1  5.26 ± 0.02  -0.02 ± 0.02